Computed barriers for different R in [R]C=CO with hydroxylamine (gas phase, no zero-point energy; reactants and products apart; lowest routes found; from a machine-learned potential, ±0.02 eV)

R = isopropenyl: C=C(C)/C=C/O.NO → C=C(C)CC=O.[NH3+][O-]

barrier, reaction energy (eV)
- methoxymethyl  0.80  +0.70
- carboxymethyl  0.83  +0.63
- allyl  0.90  +0.70
- tert-butyl  0.91  +0.71
- isopropenyl  0.94  +0.90